Isomers, calculated energies in kJ/mol (gas phase, electronic energies; best shapes found; machine-learned potential, ±2 kJ/mol)

isomer,energy
NC1=NCCC1N=C=O,0
O=C1NC2=CCCN2N1,91
N#COC1CCN=C1N,108
N=C1CCCN1N=C=O,115
OC1=NN2CCC=C2N1,148
NC1=CCCN1N=C=O,171
N=C1C2CCN1N=C2O,202

isomer,energy
FP1C[C@@H]2C[C@H]1C=N2,0
N=CC1C=CCP1F,41
FP1CC[C@@H]2N=C[C@@H]21,71
N\C=C/C=C\C=P/F,93

isomer,energy
CPCC(C)(C)C=O,0
CO[C@@H]1[C@@H](C)CP1C,59
CO/C=C(\C)CPC,76

isomer,energy
C[C@H]1C[C@@H]([SiH3])[C@@H](F)C1,0
C[C@H](F)[C@H]1C[C@H](C)[SiH2]1,43
C=CC[C@@H]([SiH3])[C@H](C)F,77

isomer,energy
CCCC1(CN)CS1,0
CCCCC(=S)CN,4
CCC/C(=C/S)CN,19
CC/C=C(/CN)CS,20
CC/C=C(\CN)CS,22

isomer,energy
[BH3-][N+]#C/C=C/CC#N,0
[BH3-][N+]#CC/C=C\C#N,4
[BH3-][N+]#C/C=C/C1C=N1,166

isomer,energy
O=C(O)OC/C=C/Br,0
O=C1O[C@H](CO)[C@H]1Br,48
O=CCO/C(O)=C/Br,135
O[C@@]12OC[C@@H](O1)[C@H]2Br,148

isomer,energy
C=CN(C)[C@@H]1SC[C@H]1Br,0
C=CN(C)[C@@H]1S[C@H]1CBr,9
C=CN(C)CC(Br)C=S,31

isomer,energy
S=CN1BOC(Br)=N1,0
O=C(Br)n1n[bH-]c[s+]1,174
O=C(Br)N1SC2BN21,433

isomer,energy
NC(F)C/C(S)=N/CS,0
NC(F)/C=C(\S)NCS,25
NC(F)C/C(S)=[NH+]\C[S-],115